Easiest reactions found, calculated (gas phase, electronic energies; relative to separate molecules; products apart, ions in contact; from a machine-learned potential)

reactant: CNC(=S)CC1(N=S)CO1
product: C=C(NC)SS/N=C1/CO1
reaction energy: +7 ± 9 kJ/mol
barrier: 109 ± 9 kJ/mol

reactant: CNC(=S)CC1(N=S)CO1
product: C/[NH+]=C1/C/C(=N\[S-])OCS1
reaction energy: -19 ± 9 kJ/mol
barrier: 137 ± 9 kJ/mol

reactant: CNC(=S)CC1(N=S)CO1
product: C/N=C(/S)CC1(N=S)CO1
reaction energy: +66 ± 9 kJ/mol
barrier: 168 ± 9 kJ/mol

reactant: CNC(=S)CC1(N=S)CO1
product: CNC(=S)CC1=NSOC1
reaction energy: -144 ± 9 kJ/mol
barrier: 177 ± 9 kJ/mol


reactant: CNPN.NCN1/C(=N/N)N2N1S2=O
product: C[NH2+]PN.N/C=N\C(=N\N)N1N=S1[O-]
reaction energy: -142 ± 4 kJ/mol
barrier: 163 ± 4 kJ/mol


reactant: C=C(C)C(Br)OCCC
product: CC(C)=CBr.CCC=O
reaction energy: +27 ± 3 kJ/mol
barrier: 221 ± 3 kJ/mol

reactant: C=C(C)C(Br)OCCC
product: C=C(C)C=O.CCCBr
reaction energy: +17 ± 3 kJ/mol
barrier: 258 ± 3 kJ/mol

reactant: C=C(C)C(Br)OCCC
product: C=C(C)C(=O)Br.CCC
reaction energy: -13 ± 3 kJ/mol
barrier: 347 ± 3 kJ/mol

reactant: C=C(C)C(Br)OCCC
product: C[C@H]1CO[C@@H](Br)[C@H](C)C1
reaction energy: -87 ± 3 kJ/mol
barrier: 463 ± 3 kJ/mol